Isomers by computed energy, kcal/mol (electronic energies, gas phase; best shapes found; ±0.6 kcal/mol)

COC1=CCSC(C)=C1Br  0.0
COC1=C(Br)C(C)SC=C1  1.4
C=C/C(OC)=C(/Br)C(C)=S  21.6
COC1=C[CH-][S+]=C(C)C1Br  28.9

CCC/C(CNC)=N\C  0.0
CCC/C(=C\NC)NC  0.7
CCCC1(NC)CN1C  14.0
[CH2-]/[NH+]=C/C(CCC)NC  30.0
CCC/C(=[C-]\NC)[NH2+]C  58.3